Lowest calculated barriers found (gas phase, no zero-point energy; reactants and products apart; closed-shell steps only; machine-learned potential)

reaction, barrier, reaction energy (eV)
C=CC(=C)C.FC[SiH3]>>C/C=C(/C)C[SiH2]CF,1.36 ± 0.02,-1.32 ± 0.02
C=CC(=C)C.FC[SiH3]>>CC(C)=CC[SiH2]CF,1.41 ± 0.02,-1.36 ± 0.02
C=CC(=C)C.FC[SiH3]>>C/C=C(\C)C[SiH2]CF,2.18 ± 0.03,-1.31 ± 0.02
C=CC(=C)C.FC[SiH3]>>CC(C)=CCC(F)[SiH3],2.20 ± 0.09,-1.03 ± 0.02
C=CC(=C)C.FC[SiH3]>>C/C=C(/C)CC(F)[SiH3],2.22 ± 0.09,-1.01 ± 0.02
C=CC(=C)C.FC[SiH3]>>C=CC(C)(C)C(F)[SiH3],2.26 ± 0.09,-0.93 ± 0.02
C=CC(=C)C.FC[SiH3]>>C=CC(C)(C)[SiH2]CF,2.61 ± 0.02,-1.11 ± 0.02
C=CC(=C)C.CN(C)CF>>C=C(C)C(CC)N(C)CF,4.08 ± 0.03,-0.71 ± 0.03
C=CC(=C)C.O=C(O)CCF>>C=CC(C)(C)O/C(O)=C/CF,1.89 ± 0.03,0.61 ± 0.03
C=CC(=C)C.O=C(O)CCF>>C=CC(=C)C.OC(O)=CCF,3.22 ± 0.03,1.02 ± 0.03
C=CC(=C)C.FCOc1ccccc1>>C=C(C)[C@H]1C[C@@H]2C=C[C@H]1C=C2OCF,1.60 ± 0.04,0.23 ± 0.04
C=CC(=C)C.FCOc1ccccc1>>CC1=CC[C@H]2C=CC=C(OCF)[C@H]2C1,1.74 ± 0.04,-0.47 ± 0.04
C=CC(=C)C.FCOc1ccccc1>>CC1=CC[C@]2(OCF)C=CC=C[C@@H]2C1,1.80 ± 0.04,-0.38 ± 0.04
C=CC(=C)C.FCc1cccs1>>CC1=CC[C@H]2C=CS[C@@]2(CF)C1,1.40 ± 0.04,-1.05 ± 0.04
C=CC(=C)C.FCc1cccs1>>CC1=CC[C@H]2C=C(CF)S[C@H]2C1,1.42 ± 0.04,-0.98 ± 0.04
C=CC(=C)C.FCc1cccs1>>C=C(C)C(=C)[C@H]1C=C[C@H](CF)S1,2.68 ± 0.04,-0.12 ± 0.04
C=CC(=C)C.FCc1ccc(Cl)cc1>>C=C[C@]1(C)C[C@@]2(CF)C=C[C@]1(Cl)C=C2,1.50 ± 0.05,0.23 ± 0.04
C=CC(=C)C.FCc1ccc(Cl)cc1>>C=C=C(C)CC1(CF)C=CC(Cl)=CC1,2.63 ± 0.04,0.98 ± 0.04
C=CC(=C)C.COCF>>C/C=C(/C)CCOCF,2.26 ± 0.09,-0.99 ± 0.03
C=CC(=C)C.COCF>>COC(F)CC=C(C)C,2.38 ± 0.09,-1.13 ± 0.03
C=CC(=C)C.COCF>>CC(C)=CCCOCF,2.41 ± 0.09,-0.93 ± 0.03
C=CC(=C)C.COCF>>C/C=C(/C)CC(F)OC,2.43 ± 0.09,-1.11 ± 0.03
C=CC(=C)C.COCF>>C=CC(C)(C)C(F)OC,2.49 ± 0.09,-1.06 ± 0.03
C=CC(=C)C.COCF>>C=C(C)[C@H](C)[C@@H](F)OC,2.50 ± 0.09,-1.09 ± 0.03
C=CC(=C)C.COCF>>C=CC(C)(C)COCF,3.69 ± 0.03,-0.94 ± 0.03
C=CC(=C)C.Nc1ccc(CF)cc1>>C=C[C@]1(C)C[C@@]2(N)C=C[C@]1(CF)C=C2,1.75 ± 0.04,0.48 ± 0.04